Computed reactions, easiest found (gas phase, no zero-point energy; reactants and products apart; closed-shell steps only)

product, barrier, reaction energy (kcal/mol)

C[C@H](CCO)O[C@@H](S)CN
CC(O)CCO.NCC=S	39.9 ± 0.7	17.8 ± 0.7
CC(CCO)O/C=C/N.S	59.0 ± 0.7	22.6 ± 0.7
CC(CCO)O/C=C\N.S	62.6 ± 0.7	19.4 ± 0.7
CC(CCO)O[C-](S)C[NH3+]	64.6 ± 0.7	58.2 ± 0.7
C=CCCO.NCC(O)S	70.5 ± 0.7	18.4 ± 0.7
C=C[C@@H](C)O[C@@H](S)CN.O	71.7 ± 0.7	12.9 ± 0.7
CC(CCO)OC=S.CN	75.7 ± 0.7	14.2 ± 0.7
C=O.CC(C)OC(S)CN	95.7 ± 0.7	18.9 ± 0.7

C#CC(=O)C=S.COCOCN
C#C/C(O)=C\S.COCOC=N	40.2 ± 2.2	-7.2 ± 0.8

C/N=C1\C(Cl)=NCN1P
CN[C-]1C(Cl)=NC[N+]1=P	22.7 ± 0.6	12.3 ± 0.6

NCC1=CB1.O=C=CS
NCC1=CB1C(S)C=O	19.3 ± 0.6	-31.4 ± 0.6
O/C(=C\S)NCC1=CB1	20.8 ± 0.6	-23.4 ± 0.6
NC[C@]1([C@@H]2SC2=O)BC1	26.6 ± 0.6	-10.1 ± 0.6
C=C(BC(=O)C=S)CN	29.8 ± 0.6	-27.4 ± 0.6
NCC1[BH-]2[S+]=CC(=O)C21	30.6 ± 0.6	-39.1 ± 0.6
O=C(CS)NCC1=CB1	32.5 ± 0.6	-42.7 ± 0.6
NC[C@H]1B[C@@H]1C(=O)C=S	34.2 ± 0.6	-14.4 ± 0.6

C=C(C)/N=C(\C)C(Br)C(=C)C
C=C(C)[C@H](Br)[C@@]1(C)CC(C)=N1	43.0 ± 0.8	1.7 ± 0.8
C=C(C)/C(Br)=C(\C)N=C(C)C	62.5 ± 0.8	-3.3 ± 0.8

C=C(N)[SiH2]C.ClC1(Cl)CC1
C[SiH2][C@](C)(N)[C@@H]1CC1(Cl)Cl	68.0 ± 0.7	-17.2 ± 0.7
C=C(N)[SiH](C)CC(C)(Cl)Cl	69.7 ± 2.1	-45.4 ± 0.7
C=C(N)[SiH](C)Cl.ClC1CC1	71.5 ± 0.7	-44.2 ± 0.7